Loss of hydrogen, calculated (gas phase, electronic energies; closed-shell steps only; ±2 kJ/mol)

(barrier; kJ/mol)
CNNC/C(N)=C/O>>CNNCC(=N)C=O.[H][H]  325
C/C(Br)=C(\N)[C@@H](C)[C@@H](N)O>>C=C(Br)C(=N)[C@@H](C)[C@@H](N)O.[H][H]  285
[BH3-][NH+](CC#N)C(C)=O>>BN(CC#N)C(C)=O.[H][H]  131
CCC/C(S)=C(/O)S>>CCCC(=S)C(=O)S.[H][H]  252
O[C@@H]1N[C@H]1F>>O=C1NC1F.[H][H]  394
O/C(F)=C1/CNOC1>>O=C(F)C1=CONC1.[H][H]  199